Calculated relative energies of isomers, kcal/mol (gas phase, electronic energies; best shapes found; machine-learned potential)

C=C[C@@H]1[C@@H](CC)[C@H]1CN < C=C=CC(CC)CCN < C=[C-][C@@H]1[NH2+]CC[C@H]1CC
0, 6 ± 1, 48 ± 1

N#CC1O[SiH2]1 < N#CC(=O)[SiH3] < C1=CO[SiH2]N=1 < N=C=C[O+]=[SiH-]
0, 10 ± 1, 28 ± 2, 31 ± 1

C=CCC(C)=O < CC1C=CCO1 < C/C=C\CC=O < C=C/C=C\CO < C1C[C@@H]2C[C@@H]2O1
0, 5 ± 1, 6 ± 1, 15 ± 1, 16 ± 1

C[C@H]1CC[C@@H]1N=C=O < C[C@@H]1[C@@H]2C[C@H]1C(=O)N2 < C[C@H]1[C@@H]2CC=C(O)N12 ≈ C[C@@H]1[C@@H]2C[C@H]1C(O)=N2
0, 7 ± 1, 21 ± 1, 21 ± 1

CC(C)C(=N)N(C)CCN < CNCC(N)C(=N)C(C)C < CC(C)C(N)N(C)CC=N < CC(C)[C@@]1(N)[C@@H](N)CN1C
0, 3 ± 1, 10 ± 1, 12 ± 1

CNC([SiH3])C([O-])=C=[N+]=S < CN/C([SiH3])=C(\[O-])C#[N+]S < CNC([SiH3])C1=C=NSO1
0, 19 ± 1, 39 ± 1

N[C@H](O)[C@@H]1CC[C@@H](F)S1 < N[C@@H]1O[C@H](F)CC[C@@H]1S < N[C@H]1C[C@@H](S)C[C@@H](F)O1 < N/C=C(/S)CCC(O)F < N=C[C@@H](S)CC[C@H](O)F < CC[C@@H](F)O[C@@H](N)C=S ≈ N[C@H](O)[C@@H](S)C/C=C/F < NCOC(F)CCC=S
0, 2 ± 1, 7 ± 1, 10 ± 1, 14 ± 1, 23 ± 1, 23 ± 1, 24 ± 1

CS/N=N/[C@@](C)(S)[C@H](C)O < CSN(S)/N=C(\C)C(C)O < CSNN1S[C@@]1(C)[C@H](C)O
0, 14 ± 1, 19 ± 1

CC[C@@]1(S)S[C@]1(F)OC < CCC(=S)C(F)(S)OC < C/C=C(/S)C(F)(S)OC
0, 1 ± 1, 4 ± 1

N=C(N)CCF < NC1(N)CC1F < N[C@@]1([NH3+])[CH-][C@H]1F
0, 25 ± 1, 88 ± 1